Calculated relative energies of isomers, kJ/mol (electronic energies, gas phase; best shapes found; from a machine-learned potential, ±1.4 kJ/mol)

COC(=O)OCC=O  0
COC1OCC(=O)O1  4
COC(=O)O/C=C/O  42
COC1(O)OC=CO1  77
CO[C@@]1(O)O[C@H]1C=O  147